Calculated barriers (gas phase, no zero-point energy; machine-learned potential, ±1.5 kJ/mol)

reactant: CC(=O)CCC(C)=O
product: CC1=CCC(C)(O)O1
barrier: 185 kJ/mol

reactant: CC(=O)CCC(C)=O
product: C=C1CCC(C)(O)O1
barrier: 206 kJ/mol

reactant: CC(=O)CCC(C)=O
product: C=C(O)CCC(C)=O
barrier: 292 kJ/mol

reactant: CC(=O)CCC(C)=O
product: CC(=O)C/C=C(\C)O
barrier: 300 kJ/mol

reactant: CC(=O)CCC(C)=O
product: CC(=O)C/C=C(/C)O
barrier: 303 kJ/mol

reactant: CC(=O)CCC(C)=O
product: CC(=O)OC1(C)CC1
barrier: 326 kJ/mol

reactant: CC(=O)CCC(C)=O
product: CC1(O)CCC(=O)C1
barrier: 355 kJ/mol